Calculated barriers (gas phase, electronic energies; relative to separate molecules; closed-shell steps only; from a machine-learned potential)

reaction, barrier (kcal/mol)
C/C=C\N1CC1>>C=C/N=C\CC  48.8 ± 2.0
C/C=C\N1CC1>>CC1C=NCC1  49.8 ± 2.0
C/C=C\N1CC1>>C=CN/C=C\C  59.5 ± 0.4
CCC1CCN1ON>>CCC1CCN1[NH2+][O-]  33.0 ± 2.1
CCC1CCN1ON>>CCC1CCN1.N=O  53.4 ± 0.6
C=Cn1nn[nH]c1=O.[C-]1=CCP=[O+]1>>C=Cn1c(=O)nnn1P1CC=CO1  -0.7 ± 1.0
C=Cn1nn[nH]c1=O.[C-]1=CCP=[O+]1>>O=c1[nH]nnn1C1CC2=CCP1O2  -0.5 ± 2.2
C=COC(=O)COC(F)(F)F>>C#C.O=C(O)COC(F)(F)F  61.3 ± 0.8
C=COC(=O)COC(F)(F)F>>CC=O.O=C=COC(F)(F)F  66.1 ± 0.8
C=COC(=O)COC(F)(F)F>>C=CO/C(O)=C\OC(F)(F)F  73.7 ± 0.8
C=COC(=O)COC(F)(F)F>>C=CO.O=C=COC(F)(F)F  76.8 ± 0.8
C=COC(=O)COC(F)(F)F>>C=COC(=O)CF.O=C(F)F  77.5 ± 0.8
C=NC1=C(OC)C1CN>>C=N[C]/C(=C\CN)OC  19.5 ± 0.6
C=NC1=C(OC)C1CN>>C=N/C([C]OC)=C\CN  26.0 ± 0.7
C=NC1=C(OC)C1CN>>C=N.C=NC1C=C1OC  46.6 ± 0.7
C=NC1=C(OC)C1CN>>C=N[C@H]1[C@@H]2CN[C@@]21OC  51.7 ± 2.2
CC1(C)OC(ON)CP1>>CC(C)=PCC(O)ON  61.4 ± 0.6
CC1(C)OC(ON)CP1>>CC1(C)OC=CP1.NO  63.2 ± 0.6
CC1(C)OC(ON)CP1>>C=C(C)PCC(O)ON  65.4 ± 0.6
CC1(C)OC(ON)CP1>>C=C(C)OC(CP)ON  73.2 ± 0.6
CC#CC1(F)CCCN1>>CC#CC1=NCCC1.F  36.2 ± 0.6
CC#CC1(F)CCCN1>>C=C=[C-]C1(F)CCC[NH2+]1  70.3 ± 0.7
CC#CC1(F)CCCN1>>C#CC.FC1=NCCC1  77.9 ± 0.6
CC#CC1(F)CCCN1>>CC#C/C(F)=N/CCC  106.2 ± 0.6
NC1(F)CN1.O=COC=O>>N[C@]1(F)CO[C@@H](OC=O)N1  49.4 ± 0.7
ON1CCOC1Br>>C1=NCCO1.OBr  44.9 ± 0.5
ON1CCOC1Br>>O=CN(O)CCBr  50.5 ± 0.5
ON1CCOC1Br>>O/N=C/OCCBr  57.0 ± 0.6
ON1CCOC1Br>>BrC1N=CCO1.O  65.8 ± 0.5
ON1CCOC1Br>>BrC1=NCCO1.O  68.5 ± 0.5
ON1CCOC1Br>>OC1(Br)NCCO1  77.8 ± 0.5
ON1CCOC1Br>>CCOC(Br)N=O  107.9 ± 0.5
O=C1SC1(O)F>>O=C(F)C(=O)S  10.5 ± 0.4
O=C1SC1(O)F>>O=C(F)C(O)=S  11.1 ± 0.4
O=C1SC1(O)F>>OC(F)=S.[C-]#[O+]  15.9 ± 0.4
C=C1OCCC1(O)CC>>CC[C@]12CCO[C@@]1(C)O2  52.4 ± 0.4
C=C1OCCC1(O)CC>>C=C.CC1=C(O)CCO1  63.4 ± 0.4
C=C1OCCC1(O)CC>>CCC1(O)CCCC1=O  67.1 ± 2.0
C=C1OCCC1(O)CC>>C=C(OCC)C(=O)CC  88.3 ± 0.4
C=C1OCCC1(O)CC>>C=C1OCCC1=O.CC  89.4 ± 0.4
CO[C@]1(C)C[C@]12CC2=C=O>>C=C=C1CC1(C)OC.[C-]#[O+]  47.1 ± 2.1